COCOCC1CO1 with 8 partners: lowest computed barriers found (electronic energies, gas phase; reactants and products apart; closed-shell steps only)

| partner | products | barrier (kcal/mol) | reaction energy (kcal/mol) |
|---|---|---|---|
| hydrogen fluoride | COCOCC(O)CF | 43.9 ± 0.6 | -26.9 ± 0.6 |
| dimethylamine | COCOCC(C[O-])[NH+](C)C | 46.7 ± 0.8 | +2.0 ± 0.8 |
| isoprene | C=C(C)[C@@H](C)[C@H](OC)OC[C@H]1CO1 | 54.0 ± 2.1 | -21.7 ± 0.5 |
| vinyl alcohol | COCOCC(O)CCC=O | 54.8 ± 0.5 | -44.9 ± 0.4 |
| hydrogen cyanide | COCOCC(C#N)CO | 61.0 ± 0.7 | -38.5 ± 0.7 |
| methyl azide | C=N/N=N/C.COCOCC=O | 63.0 ± 0.8 | -3.2 ± 0.8 |
| cyclopentadiene | COCOC[C@@H]1OC[C@@H]2C=C[C@H]1C2 | 73.8 ± 0.5 | -36.8 ± 0.6 |
| methyl vinyl ether | COCCC1(COCOC)CO1 | 102.8 ± 0.6 | -20.8 ± 0.5 |